Calculated reactions, lowest barriers found (gas phase, electronic energies; products apart; closed-shell steps only; machine-learned potential)

Reactant: CCCC(=S)CF
Product: C=C.C=C(S)CF
Barrier: 209 ± 2 kJ/mol
Reaction energy: +124 ± 2 kJ/mol

Reactant: CCCC(=S)CF
Product: CCC/C(S)=C\F
Barrier: 236 ± 2 kJ/mol
Reaction energy: +15 ± 2 kJ/mol

Reactant: CCCC(=S)CF
Product: CC/C=C(/S)CF
Barrier: 246 ± 2 kJ/mol
Reaction energy: +12 ± 2 kJ/mol

---

Reactant: FC(F)(F)CC=S
Product: FC(F)(F)/C=C/S
Barrier: 248 ± 2 kJ/mol
Reaction energy: +4 ± 2 kJ/mol

Reactant: FC(F)(F)CC=S
Product: F.FC(F)=CC=S
Barrier: 292 ± 2 kJ/mol
Reaction energy: +103 ± 2 kJ/mol

Reactant: FC(F)(F)CC=S
Product: C=C(F)F.FC=S
Barrier: 313 ± 2 kJ/mol
Reaction energy: +156 ± 2 kJ/mol

Reactant: FC(F)(F)CC=S
Product: FSC1CC1(F)F
Barrier: 381 ± 2 kJ/mol
Reaction energy: +165 ± 2 kJ/mol

---

Reactant: CC#CCC(=S)OC(F)(F)F
Product: Cc1ccc(OC(F)(F)F)s1
Barrier: 219 ± 3 kJ/mol
Reaction energy: -166 ± 3 kJ/mol

Reactant: CC#CCC(=S)OC(F)(F)F
Product: CC#CCC(F)=S.O=C(F)F
Barrier: 221 ± 3 kJ/mol
Reaction energy: +39 ± 3 kJ/mol

Reactant: CC#CCC(=S)OC(F)(F)F
Product: C=C=C1CC1(S)OC(F)(F)F
Barrier: 227 ± 3 kJ/mol
Reaction energy: +113 ± 3 kJ/mol

Reactant: CC#CCC(=S)OC(F)(F)F
Product: CC#C/C=C(/S)OC(F)(F)F
Barrier: 236 ± 3 kJ/mol
Reaction energy: +28 ± 3 kJ/mol

Reactant: CC#CCC(=S)OC(F)(F)F
Product: CC1=C=CC(OC(F)(F)F)S1
Barrier: 258 ± 3 kJ/mol
Reaction energy: +129 ± 3 kJ/mol

Reactant: CC#CCC(=S)OC(F)(F)F
Product: C=C=C(C)C(=S)OC(F)(F)F
Barrier: 269 ± 3 kJ/mol
Reaction energy: -14 ± 3 kJ/mol

---

Reactant: CP(C)C(=S)Cc1ccc(C#N)cc1
Product: CP(C)/C(S)=C\c1ccc(C#N)cc1
Barrier: 220 ± 4 kJ/mol
Reaction energy: +14 ± 4 kJ/mol

Reactant: CP(C)C(=S)Cc1ccc(C#N)cc1
Product: CP1CC2C=C(CC=C2C#N)CC1=S
Barrier: 374 ± 4 kJ/mol
Reaction energy: +148 ± 4 kJ/mol

---

Reactant: CC(=O)CC(=S)Cc1ccc(C#N)cc1
Product: C[C@@]12CC(=S)CC3=C[C@@H]1C(C#N)=C[C@H]3O2
Barrier: 278 ± 4 kJ/mol
Reaction energy: +223 ± 4 kJ/mol

---

Reactant: CN(C)C(=S)CP(C)C
Product: C=C(S)N(C)C.C=PC
Barrier: 223 ± 3 kJ/mol
Reaction energy: +208 ± 3 kJ/mol

Reactant: CN(C)C(=S)CP(C)C
Product: C/N=C(\CP(C)C)SC
Barrier: 280 ± 3 kJ/mol
Reaction energy: +24 ± 3 kJ/mol

Reactant: CN(C)C(=S)CP(C)C
Product: C[NH+](C)C1([S-])CP(C)C1
Barrier: 336 ± 3 kJ/mol
Reaction energy: +152 ± 3 kJ/mol

Reactant: CN(C)C(=S)CP(C)C
Product: C=NC.CP(C)CC=S
Barrier: 372 ± 3 kJ/mol
Reaction energy: +149 ± 3 kJ/mol

Reactant: CN(C)C(=S)CP(C)C
Product: C=NC.CP(C)C[C]S
Barrier: 406 ± 3 kJ/mol
Reaction energy: +338 ± 3 kJ/mol

Reactant: CN(C)C(=S)CP(C)C
Product: C.CN1CP(C)CC1=S
Barrier: 436 ± 3 kJ/mol
Reaction energy: -6 ± 3 kJ/mol